Isomers by computed energy, kJ/mol (gas phase, electronic energies; best shapes found; from a machine-learned potential, ±3 kJ/mol)

| isomer | energy |
|---|---|
| OCN1CSC1CCF | 0 |
| ON1CCSC1CCF | 36 |
| C=CN(O)C(S)CCF | 114 |
| CCSC(CCF)N=O | 116 |
| O=NCCSCCCF | 126 |
| FCC[CH-][S+]1CCNO1 | 230 |

| isomer | energy |
|---|---|
| C=C(CCC)C(Cl)CC | 0 |
| CC[C@H]1C[C@@H]1[C@H](Cl)CC | 21 |
| CCC[C@H]1C[C@]1(Cl)CC | 31 |

| isomer | energy |
|---|---|
| N=C(CCCN)N=O | 0 |
| NCCO/N=C1\CN1 | 99 |
| NCCONC1=NC1 | 109 |

| isomer | energy |
|---|---|
| O=C=C(C=O)C=S | 0 |
| O=CC1=CSC1=O | 11 |
| O=CC(=C=S)C=O | 22 |
| O=C1OC=C1C=S | 68 |

| isomer | energy |
|---|---|
| C/C=C/C(C(=O)C=O)=C(C)C | 0 |
| C=C(C)/C(=C\CC)C(=O)C=O | 5 |
| CC=C=C1C(=O)COC1(C)C | 19 |

| isomer | energy |
|---|---|
| CC1=NCC(=O)C1(N)Cl | 0 |
| CC1(Cl)NCC(=O)C1=N | 18 |
| C=C1NCC(=O)C1(N)Cl | 41 |
| C=C1NC=C(O)C1(N)Cl | 85 |
| CC1=[NH+]C=C([O-])C1(N)Cl | 97 |
| C=C1N2C[C@]2(O)[C@]1(N)Cl | 206 |